Calculated start, saddle point and product (electronic energies, gas phase; ±0.7 kcal/mol)

C=NC(=C)C#C/C=N/OC → C=C1C2=C=CN(OC)CN12

Reactant (Å):
C -2.171 -2.048 0.572
N -1.338 -2.986 0.798
C 0.045 -2.714 0.658
C 0.909 -3.707 0.914
C 0.488 -1.412 0.260
C 0.772 -0.283 -0.076
C 1.188 1.014 -0.474
N 0.342 1.980 -0.447
O 0.945 3.150 -0.872
C -0.003 4.206 -0.785
H -1.882 -1.041 0.273
H -3.224 -2.272 0.684
H 1.974 -3.554 0.828
H 0.528 -4.671 1.213
H 2.211 1.180 -0.795
H 0.515 5.091 -1.141
H -0.323 4.347 0.246
H -0.866 3.998 -1.415

Transition state (Å), 64.6 kcal/mol above it:
C -0.615 -0.377 -0.491
N -0.163 -0.918 0.770
C 0.651 -2.094 0.664
C 0.508 -3.387 0.929
C 1.479 -1.028 0.371
C 2.131 -0.063 -0.213
C 1.374 1.077 -0.471
N 0.098 0.902 -0.777
O -0.680 1.985 -1.144
C -1.195 2.634 0.025
H -0.452 -1.045 -1.340
H -1.666 -0.097 -0.435
H 1.361 -4.044 0.907
H -0.464 -3.778 1.190
H 1.730 2.099 -0.450
H -1.825 3.434 -0.347
H -0.381 3.039 0.626
H -1.782 1.937 0.624

Product (Å), at 64.0 kcal/mol:
C -0.604 -0.366 -0.348
N -0.039 -0.940 0.866
C 0.707 -2.175 0.682
C 0.501 -3.478 0.778
C 1.449 -1.020 0.491
C 2.147 -0.073 -0.113
C 1.392 1.070 -0.360
N 0.095 0.906 -0.614
O -0.664 1.930 -1.150
C -1.223 2.721 -0.096
H -0.491 -1.020 -1.220
H -1.651 -0.110 -0.203
H 1.328 -4.165 0.687
H -0.490 -3.860 0.968
H 1.755 2.088 -0.377
H -1.843 3.461 -0.591
H -0.432 3.209 0.473
H -1.828 2.105 0.569

Bond lengths, start to saddle to product (Å; atoms in order): C1–N8 4.86, 1.49, 1.48; N2–C5 2.47, 1.69, 1.54